Calculated reactions (electronic energies, gas phase; closed-shell steps only)

reaction, barrier (kJ/mol)
O=C1N[C@H](C(F)(F)F)[C@H]1B(O)O>>N=C=O.OB(O)/C=C/C(F)(F)F  244 ± 4
O=C1N[C@H](C(F)(F)F)[C@H]1B(O)O>>OB(O)[C@H]1C(O)=N[C@@H]1C(F)(F)F  286 ± 4
O=C1N[C@H](C(F)(F)F)[C@H]1B(O)O>>F.O=C1NC(=C(F)F)C1B(O)O  351 ± 4
O=C1N[C@H](C(F)(F)F)[C@H]1B(O)O>>OB(O)C1=C(O)NC1C(F)(F)F  360 ± 4
O=C1N[C@H](C(F)(F)F)[C@H]1B(O)O>>O=C=NC(CB(O)O)C(F)(F)F  432 ± 4
CC1(S)C=C(N)O1>>C/C(S)=C\C(N)=O  58 ± 2
CC1(S)C=C(N)O1>>CC(=S)CC(N)=O  129 ± 2
CC1(S)C=C(N)O1>>C#CN.CC(=O)S  218 ± 2
C/C(S)=C1/C(=O)C1(C)C>>CC(=S)C1=C(O)C1(C)C  76 ± 3
C/C(S)=C1/C(=O)C1(C)C>>CC(=S)C1C(=O)C1(C)C  178 ± 3
CC(=O)C[C@H]1NC(=O)[C@@H]1c1ccco1>>CC(=O)CC(/C=C1\CC=CO1)N=C=O  315 ± 4
C#C[C@H](F)[C@@H]1OC=C1C>>C#CC(F)/C=C(\C)C=O  125 ± 3
CCOC(N)CC>>CCC=N.CCO  239 ± 2
CCOC(N)CC>>CC=O.CCC=N.[H][H]  296 ± 2
CCOC(N)CC>>CCC=O.CCN  317 ± 2
CCOC(N)CC>>C/C=C/OCC.N  333 ± 2
CCOC(N)CC>>C/C=C\OCC.N  340 ± 2
CCOC(N)CC>>CC.CCOC=N  416 ± 2
CCOC(N)CC>>CCOC(C)CN  508 ± 2
CS(=O)(=O)[C@H]1C(=O)N[C@H]1[SiH3]>>CS(=O)([O-])=CC(=O)/[NH+]=C/[SiH3]  191 ± 3
CS(=O)(=O)[C@H]1C(=O)N[C@H]1[SiH3]>>C[SH]1(=O)O[SiH2]C2NC(=O)C21  203 ± 3
CS(=O)(=O)[C@H]1C(=O)N[C@H]1[SiH3]>>CS(=O)(=O)C1=C(O)NC1[SiH3]  279 ± 3
CS(=O)(=O)[C@H]1C(=O)N[C@H]1[SiH3]>>C=S(=O)(O)C1C(=O)NC1[SiH3]  279 ± 3
CS(=O)(=O)[C@H]1C(=O)N[C@H]1[SiH3]>>CS(=O)(=O)[C@H]1C(O)=N[C@H]1[SiH3]  282 ± 3
CS(=O)(=O)[C@H]1C(=O)N[C@H]1[SiH3]>>C=S1(=O)OC2(O)NC([SiH3])C21  306 ± 3
CC(C)[C@H]1C(=O)N[C@@H]1[SiH3]>>CC(C)/C=C/[SiH3].N=C=O  198 ± 3
CC(C)[C@H]1C(=O)N[C@@H]1[SiH3]>>CC(C)[C@H]1C(O)=N[C@@H]1[SiH3]  261 ± 3
CC(C)[C@H]1C(=O)N[C@@H]1[SiH3]>>CC(C)C=C=O.N=C[SiH3]  274 ± 3
CC(C)[C@H]1C(=O)N[C@@H]1[SiH3]>>CC(C)[C@@H](C=O)[C@@H]1N[SiH2]1  296 ± 3
CC(C)[C@H]1C(=O)N[C@@H]1[SiH3]>>CC(C)[C@@H]1[C@@H]([SiH3])N1C=O  390 ± 9
C[C@H]1C(=O)N[C@@H]1CF>>C/C=C([O-])/[NH+]=C/CF  223 ± 2
C[C@H]1C(=O)N[C@@H]1CF>>C/C=C/CF.N=C=O  226 ± 2
C[C@H]1C(=O)N[C@@H]1CF>>C[C@@H]1[C@@H](CF)N1C=O  415 ± 9
COC(=O)[C@H]1C(=O)N[C@H]1C1CCC1>>CO/C([O-])=C/C(=O)/[NH+]=C/C1CCC1  189 ± 4
COC(=O)[C@H]1C(=O)N[C@H]1C1CCC1>>COC(=O)/C=C\C1CCC1.N=C=O  200 ± 4
COC(=O)[C@H]1C(=O)N[C@H]1C1CCC1>>COC(=O)C1=C(O)NC1C1CCC1  339 ± 4
COC1=C2O[C@](C)(C1)C[C@@H]2C>>C=C(OC)[C-]1[O+]=C(C)CC1C  156 ± 2
COC1=C2O[C@](C)(C1)C[C@@H]2C>>C[C@H]1C[C@@]2(C)CC(=O)[C@]1(C)O2  173 ± 2
C#CC[C@H]1C(=O)N[C@@H]1OC>>C#CC/C=C/OC.N=C=O  187 ± 3
C#CC[C@H]1C(=O)N[C@@H]1OC>>C#CC[C@H]1C(O)=N[C@@H]1OC  268 ± 3
C#CC[C@H]1C(=O)N[C@@H]1OC>>C=C=COC1=CC(OC)N1  302 ± 3
C#CC[C@H]1C(=O)N[C@@H]1OC>>C=C=C.COC1=CC(=O)N1  306 ± 3